Easiest reactions found, calculated (gas phase, no zero-point energy; relative to separate molecules; products apart, ions in contact)

From CC(=C=S)SC(=O)O
1. CC1SC1=S.O=C=O; activation energy 32.3 ± 0.6 kcal/mol; ΔE = -10.3 ± 0.6 kcal/mol
2. CC(=S)C=S.O=C=O; activation energy 40.9 ± 2.1 kcal/mol; ΔE = -10.6 ± 0.6 kcal/mol
3. CC(S)=C=S.O=C=O; activation energy 41.8 ± 0.6 kcal/mol; ΔE = -2.2 ± 0.6 kcal/mol
4. CC#CSOC(O)=S; activation energy 57.2 ± 0.6 kcal/mol; ΔE = 40.8 ± 0.6 kcal/mol
5. CC(=C=S)OC(O)=S; activation energy 66.4 ± 2.1 kcal/mol; ΔE = 22.6 ± 0.6 kcal/mol

From NCCOC=C1C=CC(=[NH2+])C=C1
1. CC=[NH2+].Nc1ccc(C=O)cc1; activation energy 38.0 ± 0.8 kcal/mol; ΔE = -14.2 ± 0.8 kcal/mol

From CCC(=N)NC.C[Si]12BN1N2
1. CC[C@@](N)(NC)N1N2B[Si@@]21C; activation energy 23.2 ± 0.8 kcal/mol; ΔE = -6.7 ± 0.8 kcal/mol